Lowest calculated barriers found (electronic energies, gas phase; relative to separate molecules; products apart, ions in contact; closed-shell steps only; machine-learned potential)

**C=C1N=CN=N1.C[C@@H]1NN[C@H]1O**
  C=C1N=CN[N-]1.CC1=[NH+]NC1O   barrier 36.5 ± 2.2 kcal/mol, ΔE = 16.1 ± 2.2 kcal/mol
  CC1=N[C@H](N2N[C@@H](O)[C@@H]2C)N=N1   barrier 49.2 ± 0.8 kcal/mol, ΔE = -24.6 ± 0.8 kcal/mol
  CC1=N[C@H](O[C@@H]2NN[C@H]2C)N=N1   barrier 69.6 ± 0.8 kcal/mol, ΔE = -13.4 ± 0.8 kcal/mol

**C#C[SiH]1COC=C1C**
  CC1=COC[Si]12C=C2   barrier 53.1 ± 0.6 kcal/mol, ΔE = 6.4 ± 0.6 kcal/mol
  C#C[Si@@H]1C[C@]1(C)C=O   barrier 58.4 ± 2.1 kcal/mol, ΔE = 11.9 ± 0.6 kcal/mol
  C#C[Si-]1C[O+]=CC1C   barrier 66.1 ± 0.6 kcal/mol, ΔE = 42.9 ± 0.6 kcal/mol
  C#C/[Si](C)=C(\C)C=O   barrier 71.9 ± 0.6 kcal/mol, ΔE = 7.7 ± 0.6 kcal/mol

**C=P.CCCC=C=O**
  C=PC(C=O)CCC   barrier 25.9 ± 0.6 kcal/mol, ΔE = -28.2 ± 0.6 kcal/mol
  CCCC#COPC   barrier 29.8 ± 0.6 kcal/mol, ΔE = -6.6 ± 0.6 kcal/mol
  CCCC#COCP   barrier 40.6 ± 0.6 kcal/mol, ΔE = 15.4 ± 0.6 kcal/mol

**O=C=C(CC1CC1)C(F)F**
  O=C1[C@H](C(F)F)C[C@H]2C[C@@H]12   barrier 65.8 ± 0.7 kcal/mol, ΔE = -26.0 ± 0.7 kcal/mol
  C=C1CC1.OC#CC(F)F   barrier 83.3 ± 0.7 kcal/mol, ΔE = 69.8 ± 0.7 kcal/mol
  OC1=C(C(F)F)CC12CC2   barrier 88.6 ± 0.7 kcal/mol, ΔE = 12.6 ± 0.7 kcal/mol

**CC[C@@H]1C[C@H](C)P1**
  C/C=C/CC(C)P   barrier 55.6 ± 2.1 kcal/mol, ΔE = 5.9 ± 0.5 kcal/mol
  C=CCC(P)CC   barrier 56.5 ± 2.1 kcal/mol, ΔE = 9.0 ± 0.5 kcal/mol
  C=CC.CCC=P   barrier 67.2 ± 2.1 kcal/mol, ΔE = 29.6 ± 0.5 kcal/mol
  C.CCC1CC=P1   barrier 94.2 ± 2.1 kcal/mol, ΔE = 20.9 ± 0.5 kcal/mol

**CS/C(Cl)=C/O.S=CCl**
  CS[C@@](Cl)(C=O)[C@H](S)Cl   barrier 24.6 ± 0.6 kcal/mol, ΔE = -21.1 ± 0.6 kcal/mol
  CSC(Cl)(C=O)SCCl   barrier 27.7 ± 0.7 kcal/mol, ΔE = -21.3 ± 0.6 kcal/mol
  CS/C(Cl)=C/OC(S)Cl   barrier 37.0 ± 0.7 kcal/mol, ΔE = -7.2 ± 0.6 kcal/mol
  C[C@@H](Cl)S[C@@H](O)C(=S)Cl   barrier 59.9 ± 0.6 kcal/mol, ΔE = -23.2 ± 0.6 kcal/mol
  O/C=C(\Cl)SCC(S)Cl   barrier 64.2 ± 0.6 kcal/mol, ΔE = -20.5 ± 0.6 kcal/mol

**COC(=O)C(=O)C(=O)C(C)=O**
  C=C1OC(O)(OC)C(=O)C1=O   barrier 51.3 ± 0.5 kcal/mol, ΔE = 16.1 ± 0.4 kcal/mol
  C=C=O.COC(=O)C(O)=C=O   barrier 58.2 ± 0.5 kcal/mol, ΔE = 31.8 ± 0.4 kcal/mol

**COc1ccc(C(=O)C(C)=O)cc1**
  C=O.CC(=O)C(=O)c1ccccc1   barrier 105.3 ± 0.6 kcal/mol, ΔE = 14.7 ± 0.6 kcal/mol

**CC(C)(C)C(=C=O)CC=O**
  CC(C)(C)C1=CCOC1=O   barrier 29.2 ± 0.4 kcal/mol, ΔE = -28.8 ± 0.4 kcal/mol
  CC(C)(C)C1C=COC1=O   barrier 36.3 ± 0.5 kcal/mol, ΔE = -23.1 ± 0.4 kcal/mol
  CC(C)(C)C1(C=O)CC1=O   barrier 47.2 ± 0.4 kcal/mol, ΔE = 16.4 ± 0.4 kcal/mol
  CC1(C)CC1(C=O)CC=O   barrier 60.0 ± 0.4 kcal/mol, ΔE = 2.6 ± 0.4 kcal/mol
  CC(C)(C)C1CC(=O)C1=O   barrier 60.2 ± 0.4 kcal/mol, ΔE = -2.7 ± 0.4 kcal/mol
  CC(C)(C)C(=C=O)/C=C/O   barrier 66.6 ± 0.4 kcal/mol, ΔE = 6.2 ± 0.4 kcal/mol
  CC(C)(C)C(=C=O)/C=C\O   barrier 71.7 ± 0.4 kcal/mol, ΔE = 3.9 ± 0.4 kcal/mol
  C=C(C)C.O=C=CCC=O   barrier 82.8 ± 0.4 kcal/mol, ΔE = 22.5 ± 0.4 kcal/mol

**CCOC(F)C(C)(C)N**
  C=C.CC(C)(N)C(O)F   barrier 74.5 ± 0.6 kcal/mol, ΔE = 19.4 ± 0.6 kcal/mol
  C=C(C)C(F)OCC.N   barrier 75.2 ± 0.6 kcal/mol, ΔE = 20.4 ± 0.6 kcal/mol
  CC(C)(N)C=O.CCF   barrier 79.2 ± 0.7 kcal/mol, ΔE = 15.1 ± 0.6 kcal/mol
  CC.CC(C)(N)C(=O)F   barrier 83.7 ± 2.1 kcal/mol, ΔE = -4.3 ± 0.6 kcal/mol
  C.CCO/C(F)=C(/C)N   barrier 111.1 ± 0.7 kcal/mol, ΔE = 25.5 ± 0.6 kcal/mol
  C.CCO/C(F)=C(\C)N   barrier 113.5 ± 0.7 kcal/mol, ΔE = 25.3 ± 0.6 kcal/mol

**Fc1cnc(Cl)[nH]1.NC1=C2CC12S**
  Fc1cnc(Cl)[n-]1.[NH2+]=C1[C@@H]2C[C@]12S   barrier -5.8 ± 0.9 kcal/mol, ΔE = -17.6 ± 1.0 kcal/mol
  F[C@@]1(NC2=C3C[C@]32S)CN=C(Cl)N1   barrier 49.6 ± 0.9 kcal/mol, ΔE = -14.4 ± 0.9 kcal/mol
  NC1=C(S)CC1n1c(F)cnc1Cl   barrier 50.1 ± 0.9 kcal/mol, ΔE = -64.2 ± 0.9 kcal/mol

**CC(=O)OCC=C=O.CO**
  CO/C(O)=C/COC(C)=O   barrier 29.9 ± 0.4 kcal/mol, ΔE = -16.0 ± 0.4 kcal/mol
  COC(=O)CCOC(C)=O   barrier 35.8 ± 0.4 kcal/mol, ΔE = -41.1 ± 0.4 kcal/mol
  CC(=O)OCC(C)C(=O)O   barrier 62.7 ± 2.0 kcal/mol, ΔE = -52.3 ± 0.4 kcal/mol
  C.COC(=O)OCC=C=O   barrier 83.8 ± 0.4 kcal/mol, ΔE = -7.5 ± 0.4 kcal/mol